Isomers, calculated energies in eV (gas phase, no zero-point energy; best shapes found; ±0.03 eV)

isomer,energy
CC/C=C/C(C)=C\C=N,0.00
C=C(/C=C/N)/C=C/CC,0.21
CCC1C=C(/C=C/N)C1,0.46

isomer,energy
CC(=N)C(N)(O)CCON,0.00
C[C@@]1(N)O[C@@]1(N)CCON,0.63
C[C@@]1(N)N[C@@]1(O)CCON,0.73